Isomers by computed energy, kcal/mol (electronic energies, gas phase; best shapes found; ±0.6 kcal/mol)

CC(=S)N(C)C(C)S  0
C=C(S)N(C)C(C)S  19
C=C([S-])[NH+](C)C(C)S  33
C=C(S)[NH+](C)C(C)[S-]  45

---

CC1(CF)CCSC1=O  0
CC1=C(OCF)SCC1  25
C/C=C(/C)C(=S)OCF  30
CC1(C(=S)OCF)CC1  35